Computed reactions and their energies (gas phase, electronic energies; products apart, ions in contact; closed-shell steps only; machine-learned potential)

reaction, reaction energy (eV)
CO[C@@H]1C(=O)NC(=O)[C@H]1CCl -> CO[C@@H]1C(O)=NC(=O)[C@H]1CCl | 0.76 ± 0.03
CO[C@@H]1C(=O)NC(=O)[C@H]1CCl -> CO[C@@H]1C(=O)N=C(O)[C@H]1CCl | 0.73 ± 0.03
CO[C@@H]1C(=O)NC(=O)[C@H]1CCl -> C=O.O=C1NC(O)=CC1CCl | 1.40 ± 0.03
CO[C@@H]1C(=O)NC(=O)[C@H]1CCl -> COC(=C=O)C(CCl)C(N)=O | 1.76 ± 0.03
CO[C@@H]1C(=O)NC(=O)[C@H]1CCl -> CCl.COC1=CC(=O)NC1=O | 0.84 ± 0.03
CCSC1=C=COCN(C)S1 -> C=[N+](C)[S-].CCSC#CC=O | 0.83 ± 0.03
CCSC1=C=COCN(C)S1 -> C=C.CN1COC=CC(=S)S1 | -0.44 ± 0.03
CCSC1=C=COCN(C)S1 -> CCSC(=S)C1=COCN1C | -1.64 ± 0.03
CCSC1=C=COCN(C)S1 -> CCSC(=S)/C=C/O/C=N\C | -1.43 ± 0.03
CCSC1=C=COCN(C)S1 -> C=NCO/C=C/C(=S)SCC | -1.32 ± 0.03
CN[C@@H](C)[C@](N)(S)N=O -> CNC(C)N(O)C(N)=S | -1.15 ± 0.03
CN[C@@H](C)[C@](N)(S)N=O -> CN[C@@H](C)[C@]([NH3+])([S-])N=O | 0.43 ± 0.03
CN[C@@H](C)[C@](N)(S)N=O -> CNC(C)C(N)=[N+]=O.[SH-] | 1.72 ± 0.09